Computed reactant, transition state and product (gas phase, no zero-point energy; ±2 kcal/mol)

ONC(=S)C(=S)Cl → O/N=C(\[S-])C(=[SH+])Cl ([1,4] hydrogen shift)

9
reactant, positions in Å
O 2.1 0.2 -0.5
N 0.7 0.4 -0.5
C -0.1 -0.3 0.3
S 0.5 -1.6 1.2
C -1.5 0.1 0.2
S -2.0 1.3 -0.7
Cl -2.6 -0.8 1.2
H 2.2 -0.6 0.1
H 0.4 1.2 -1.1

9
transition state, 27.8 kcal/mol above the reactant
O 2.1 0.2 -0.5
N 0.8 0.4 -0.5
C 0.1 -0.4 0.3
S 0.7 -1.6 1.2
C -1.3 0.0 0.2
S -1.8 1.3 -0.8
Cl -2.5 -0.8 1.1
H 2.2 -0.6 0.1
H -0.3 1.3 -1.0

9
product, 24.4 kcal/mol relative to the reactant
O 2.2 0.0 -0.4
N 0.9 0.4 -0.5
C 0.1 -0.4 0.3
S 0.7 -1.6 1.2
C -1.3 0.0 0.2
S -1.9 1.3 -0.8
Cl -2.4 -0.8 1.1
H 2.2 -0.8 0.2
H -0.6 1.6 -1.2

Bond lengths, start to saddle to product (Å; atoms in order): N2-H9 1.01, 1.51, 2.11; S6-H9 2.48, 1.49, 1.35